Lowest calculated barriers found (gas phase, electronic energies; reactants and products apart; ±3 kJ/mol)

Start: BrC=C=C1CO1.N=C=C1NS1
  N=C(C1=NS1)/C(CBr)=C1/CO1   energy change -284 kJ/mol, activation energy 48 kJ/mol  (addition)
  Br/C=C1/[C@@]2([C]N[C@@]13CO3)NS2   energy change -251 kJ/mol, activation energy 58 kJ/mol  ([3+2] cycloaddition)

Start: C#CCC(F)=S.CON=C=S
  CONC(=S)C=C=CC(F)=S   energy change -124 kJ/mol, activation energy 131 kJ/mol  (addition)

Start: CC1=COC(=O)SC1
  C=C(C)C=O.O=C=S   energy change 0 kJ/mol, activation energy 149 kJ/mol  (retro-[4+2] cycloaddition)
  C/C(C=O)=C/SC=O   energy change 50 kJ/mol, activation energy 313 kJ/mol
  CC1=CO[C@@]2(O)S[C@@H]12   energy change 84 kJ/mol, activation energy 410 kJ/mol

Start: CN1NSC1=O.NCC(N)=C=O
  CN1NSC(=O)C(N)(CN)C1=O   energy change -222 kJ/mol, activation energy 103 kJ/mol

Start: C=C1C(/C=C/C)=CN1C
  C=C=C(/C=C/C)/C=N/C   energy change -7 kJ/mol, activation energy 131 kJ/mol  (ring opening)
  C=C=C(/C=N\C)/C=C/C   energy change -2 kJ/mol, activation energy 201 kJ/mol  (ring opening)

Start: CN1CN2C(=N1)/C2=C(\O)S
  CN1CN=C(C(=O)S)C=N1   energy change -345 kJ/mol, activation energy 32 kJ/mol

Start: O=C=C(O)[C@@]1(CO)CC[C@@H]1[SiH3]
  C=O.O=C/C(O)=C1/CCC1[SiH3]   energy change 15 kJ/mol, activation energy 204 kJ/mol  (loss of formaldehyde)
  O=C1CCC([SiH3])C(CO)=C1O   energy change -194 kJ/mol, activation energy 249 kJ/mol  ([1,3] shift of a group)
  O=C[C@@]1(CO)CC[C@@H]1[SiH3].[C-]#[O+]   energy change -79 kJ/mol, activation energy 270 kJ/mol  (loss of carbon monoxide)

Start: C#CC(C)(O)O.C=CCC(O)=S
  CC(O)(O)/C=C/C/C=C\C(O)=S   energy change -172 kJ/mol, activation energy 131 kJ/mol  (addition)
  C=CCC(=S)O/C=C/C(C)(O)O   energy change -127 kJ/mol, activation energy 225 kJ/mol  (addition)

Start: O=C1CCSN(CP)O1
  O=C1CC/S(=N\CP)O1   energy change -43 kJ/mol, activation energy 120 kJ/mol  ([1,2] shift of a group)
  O=C(O)CCSN1CP1   energy change -125 kJ/mol, activation energy 189 kJ/mol
  O=C1CCSN(P)CO1   energy change -162 kJ/mol, activation energy 222 kJ/mol
  OC12CCSN(CP1)O2   energy change -1 kJ/mol, activation energy 249 kJ/mol

Start: C#COCN.O=C1[C@@H]2[C@H](S)[C@H]12
  C#COCNC(=O)[C@@H]1C[C@@H]1S   energy change -234 kJ/mol, activation energy 118 kJ/mol

Start: COC1=CCOC1(C)S
  CO/C(=C/CO)C(C)=S   energy change 35 kJ/mol, activation energy 154 kJ/mol
  COc1ccoc1C.S   energy change 29 kJ/mol, activation energy 159 kJ/mol  (loss of hydrogen sulfide)
  C=C1OCC=C1OC.S   energy change 69 kJ/mol, activation energy 195 kJ/mol  (loss of hydrogen sulfide)
  CO[C@@]12CCO[C@]1(C)S2   energy change -19 kJ/mol, activation energy 200 kJ/mol
  C=CC(S)(OC)C(C)=O   energy change 10 kJ/mol, activation energy 217 kJ/mol
  C=C(S)/C(=C\CO)OC   energy change 62 kJ/mol, activation energy 291 kJ/mol
  C.COc1ccoc1S   energy change 49 kJ/mol, activation energy 314 kJ/mol  (loss of methane)

Start: C=C(P)N(C)C(O)O
  C/N=C(/C)P.O=CO   energy change -25 kJ/mol, activation energy 122 kJ/mol  (loss of formic acid)
  C=C(P)N(C)C=O.O   energy change -14 kJ/mol, activation energy 147 kJ/mol  (loss of water)
  C=C(P)NC.O=CO   energy change -5 kJ/mol, activation energy 159 kJ/mol  (loss of formic acid)
  CC(=P)N(C)C(O)O   energy change -32 kJ/mol, activation energy 208 kJ/mol  ([1,3] hydrogen shift)
  C=C1POC(O)N1C.[H][H]   energy change 15 kJ/mol, activation energy 275 kJ/mol  (loss of hydrogen)
  CN1[C@@H](P)CO[C@@H]1O   energy change -27 kJ/mol, activation energy 329 kJ/mol